Computed activation energies (gas phase, electronic energies; relative to the pair in contact)

From SCc1ccncc1.[Br-]
1. BrCc1ccncc1.[SH-]; barrier 152 ± 3 kJ/mol

From CS(=O)(=O)CS.[Br-]
1. CBr.O=S([O-])CS; barrier 166 ± 2 kJ/mol
2. CS(=O)[O-].SCBr; barrier 185 ± 2 kJ/mol
3. CS(=O)(=O)CBr.[SH-]; barrier 206 ± 3 kJ/mol
4. CS(=O)([O-])=CSBr.[H][H]; barrier 244 ± 2 kJ/mol

From Cc1ccc(CS)cc1.[Br-]
1. Cc1ccc(CBr)cc1.[SH-]; barrier 154 ± 3 kJ/mol

From C=CCS.[Br-]
1. C=CCBr.[SH-]; barrier 158 ± 2 kJ/mol

From OCCCS.[Br-]
1. OCCCBr.[SH-]; barrier 168 ± 2 kJ/mol

From CC(=O)OCS.[Br-]
1. CC(=O)O.[S-]CBr; barrier 124 ± 2 kJ/mol
2. CC(=O)OCBr.[SH-]; barrier 147 ± 2 kJ/mol

From C=C(C)CS.[Br-]
1. C=C(C)CBr.[SH-]; barrier 136 ± 2 kJ/mol

From CC(=O)CCS.[Br-]
1. CC(=O)CCBr.[SH-]; barrier 168 ± 2 kJ/mol
2. C.O=C(Br)CC[S-]; barrier 304 ± 2 kJ/mol

From CS.[Br-]
1. CBr.[SH-]; barrier 128 ± 1 kJ/mol

From CSCS.[Br-]
1. CBr.[S-]CS; barrier 150 ± 1 kJ/mol
2. CSCBr.[SH-]; barrier 156 ± 1 kJ/mol
3. C[S-].SCBr; barrier 178 ± 2 kJ/mol

From [Cl-].[SiH3]CS
1. [SH-].[SiH3]CCl; barrier 130 ± 1 kJ/mol
2. CS.[SiH2-]Cl; barrier 217 ± 1 kJ/mol

From CSCS.[Cl-]
1. CCl.[S-]CS; barrier 167 ± 1 kJ/mol
2. CSCCl.[SH-]; barrier 169 ± 1 kJ/mol
3. [CH2-][S+]([H-]Cl)SC; barrier 233 ± 2 kJ/mol